Isomers by computed energy, kJ/mol (gas phase, no zero-point energy; best shapes found; ±2 kJ/mol)

| isomer | energy |
|---|---|
| CC1=CC(F)=CC1Br | 0 |
| CC1=C(Br)CC(F)=C1 | 1 |
| CC1=CC(F)C=C1Br | 17 |

---

| isomer | energy |
|---|---|
| FC1CN=NN1 | 0 |
| [N-]=[N+]=CC(N)F | 20 |
| FC1CNN=N1 | 25 |
| FC1C=[NH+][N-]N1 | 97 |

---

| isomer | energy |
|---|---|
| C[C@H]1C[C@@H](N)N(O)N1 | 0 |
| C[C@H](N)C[C@@H](N)N=O | 10 |
| C[C@H](N)[CH-][C@@H]([NH3+])N=O | 274 |

---

| isomer | energy |
|---|---|
| CN[SiH](C)/N=C(\Cl)OCC#N | 0 |
| CN(C)[SiH2]/N=C(\Cl)OCC#N | 74 |
| C[SiH2]N(C)/N=C(\Cl)OCC#N | 229 |

---

| isomer | energy |
|---|---|
| CC(=O)OC(C)(C)C(C)S | 0 |
| CC(=O)SC(C)C(C)(C)O | 7 |
| C[C@H]1S[C@@](C)(O)OC1(C)C | 13 |
| CC1(C)O[C@](C)(O)C[C@@H]1S | 16 |

---

| isomer | energy |
|---|---|
| CC(=O)OCC(N)=O | 0 |
| CC(=O)OCC(=N)O | 49 |
| CC1(O)N=C(O)CO1 | 76 |
| CC(=O)/N=C(/O)CO | 79 |
| C=C1OCC(N)(O)O1 | 141 |
| CC1(O)NC(O)=CO1 | 157 |